Calculated relative energies of isomers, kcal/mol (gas phase, electronic energies; best shapes found; from a machine-learned potential, ±0.4 kcal/mol)

CCC(C)C#N < C/C=C(/C)C=N < [C-]#[N+]C(C)CC < CCC1(C)C=N1
0.0, 17.4, 21.0, 42.7

CC=C=C=S < CC#CC=S < C=C=C=CS < S=CC1=CC1
0.0, 0.5, 11.7, 21.4